Lowest calculated barriers found (electronic energies, gas phase; products apart; closed-shell steps only; ±0.5 kcal/mol)

reaction, barrier, reaction energy (kcal/mol)
CC(CCS)NN >> C=CC(C)NN.S  73.3  20.0
CC(CCS)NN >> CC(=N)CCS.N  74.9  -17.4
CC(CCS)NN >> C=S.CC(C)NN  84.2  25.7